Loss of methylamine, calculated reaction energy (gas phase, electronic energies; products apart; closed-shell steps only; machine-learned potential, ±0.6 kcal/mol)

reaction energy in kcal/mol
CNN(C)NCNO → C/N=N/CNO.CN: -7.8
CNC(C)(N)C=C(C)C → CC(=N)C=C(C)C.CN: 10.8
CNN(C)C(C)([SiH3])CCl → C=NC(C)([SiH3])CCl.CN: -4.3
CNN(C)C(C)(F)F → C=NC(C)(F)F.CN: -0.7
CNC(C)(N)C(=C=N)CCl → CC(=N)C(=C=N)CCl.CN: 11.0
CNCC(C)CP → C=C(C)CP.CN: 15.4
CNC(C)(O)Cl → CC(=O)Cl.CN: 9.4
CNC(C)C[SiH2]OC → C=CC[SiH2]OC.CN: 20.8
CC#CP(C)C(O)NC → CC#CP(C)C=O.CN: 15.0
CNC(C)(C)SC → C=C(C)SC.CN: 19.4
C=C=C(O)CN → C=C=C=O.CN: 22.2
CCOC(S)(CN)CN → CCOC(=S)CN.CN: 9.8